Computed reactions and their energies (electronic energies, gas phase; relative to separate molecules; closed-shell steps only; ±0.8 kcal/mol)

C=CN(CCl)/C(C)=N/N=C

| product | reaction energy (kcal/mol) | kind |
|---|---|---|
| C=CN(CCl)C(=C)/N=N\C | 25.2 | [1,5] hydrogen shift |
| C=N/N=C(\C)C/C=N/CCl | 3.1 | [1,3] shift of a group |

* * *

C=C(C)/C=N/Cl.CCC(C)PN

| product | reaction energy (kcal/mol) | kind |
|---|---|---|
| CCC(C)P(N)N(Cl)C=C(C)C | -25.1 | addition |
| C/C(=C/NCl)C[C@@H](C)[C@H](C)PN | -10.8 | addition |
| C/C(=C/NCl)CCCC(C)PN | -11.0 | addition |
| CC[C@@H](C)P(N)C[C@@H](C)/C=N/Cl | -23.6 | addition |
| C=C(C)[C@@H](NCl)P(N)[C@H](C)CC | -12.9 | addition |